Computed reactant, transition state and product (electronic energies, gas phase; ±0.6 kcal/mol)

C[BH2-]OC(=[OH+])C[SiH3] → CBOC(O)C[SiH3] ([1,3] hydrogen shift)

Start (Å)
C -0.21 -1.63 0.06
C -0.98 -0.51 0.63
O -0.57 0.63 0.80
O -2.23 -0.80 0.94
Si -0.48 -1.80 -1.81
H 0.85 -1.46 0.25
H -0.54 -2.56 0.52
H -2.64 0.01 1.27
H -0.20 -0.52 -2.49
H 0.44 -2.85 -2.27
H -1.87 -2.20 -2.04
C 1.05 2.64 0.81
B 1.01 1.09 0.47
H 2.07 3.01 0.67
H 0.77 2.86 1.84
H 0.42 3.24 0.15
H 1.64 0.37 1.21
H 1.14 0.79 -0.69

Saddle point (Å), 16.1 kcal/mol above the start
C -0.01 -1.69 0.05
C -0.51 -0.39 0.58
O -0.10 0.12 1.68
O -1.69 -0.03 0.10
Si -0.24 -1.95 -1.80
H 1.04 -1.78 0.33
H -0.56 -2.47 0.59
H -1.98 0.74 0.60
H 0.28 -0.78 -2.53
H 0.51 -3.15 -2.18
H -1.67 -2.14 -2.12
C 0.37 2.56 0.87
B 0.86 1.06 0.77
H 0.98 3.21 0.24
H 0.45 2.93 1.90
H -0.67 2.70 0.56
H 1.99 0.75 1.02
H 0.58 0.59 -0.36

Product (Å), -21.9 kcal/mol from the start
C 0.13 -1.68 -0.35
C -0.00 -0.24 0.05
O 0.75 -0.03 1.25
O -1.36 0.03 0.27
Si -0.90 -2.11 -1.86
H 1.18 -1.90 -0.55
H -0.18 -2.30 0.49
H -1.47 0.97 0.39
H -0.73 -1.05 -2.88
H -0.41 -3.38 -2.43
H -2.33 -2.25 -1.54
C 0.56 2.56 1.04
B 1.02 1.22 1.71
H 1.40 3.24 0.96
H -0.15 3.06 1.70
H 0.10 2.48 0.05
H 1.65 1.24 2.72
H 0.40 0.42 -0.72

Bond lengths, start to saddle to product (Å; atoms in order): B13–H18 1.21, 1.26, 2.63; C2–H18 2.82, 1.74, 1.09


CC[C@]1(SN)CC[C@H](O)S1 → CCC(S)(CCC=O)SN

Start (Å)
C 2.60 0.53 -0.19
C 1.46 -0.24 -0.84
C 0.19 -0.36 0.00
S 0.49 -1.21 1.61
N 0.97 -0.04 2.72
C -0.88 -1.19 -0.71
C -2.24 -0.72 -0.21
C -2.22 0.79 -0.33
O -2.41 1.12 -1.69
S -0.57 1.28 0.29
H 2.97 0.02 0.69
H 3.43 0.64 -0.89
H 2.28 1.54 0.10
H 1.80 -1.26 -1.06
H 1.19 0.22 -1.79
H 1.86 0.38 2.50
H 0.26 0.67 2.84
H -0.72 -2.25 -0.51
H -0.80 -1.03 -1.78
H -2.38 -1.00 0.83
H -3.06 -1.12 -0.81
H -2.96 1.28 0.30
H -2.14 2.02 -1.83

Saddle point (Å), 48.2 kcal/mol above the start
C 2.60 0.53 -0.30
C 1.40 -0.16 -0.91
C 0.15 -0.24 -0.04
S 0.46 -1.05 1.59
N 1.08 0.10 2.64
C -0.91 -1.12 -0.72
C -2.29 -0.83 -0.16
C -2.63 0.62 -0.35
O -2.50 1.18 -1.51
S -0.56 1.41 0.26
H 2.99 -0.04 0.55
H 3.40 0.62 -1.03
H 2.35 1.54 0.04
H 1.67 -1.19 -1.17
H 1.12 0.34 -1.84
H 1.97 0.48 2.34
H 0.43 0.85 2.83
H -0.65 -2.17 -0.59
H -0.90 -0.90 -1.79
H -2.35 -1.09 0.90
H -3.05 -1.40 -0.70
H -3.32 1.07 0.37
H -1.29 1.52 -1.15

Product (Å), 12.9 kcal/mol from the start
C 2.69 0.38 -0.33
C 1.40 -0.14 -0.93
C 0.17 -0.12 -0.01
S 0.47 -1.00 1.58
N 1.24 0.05 2.63
C -0.96 -0.92 -0.67
C -2.34 -0.74 -0.07
C -3.17 0.34 -0.71
O -2.87 0.93 -1.72
S -0.31 1.59 0.43
H 3.04 -0.27 0.47
H 3.47 0.41 -1.09
H 2.57 1.39 0.06
H 1.54 -1.18 -1.24
H 1.14 0.43 -1.82
H 2.13 0.39 2.30
H 0.65 0.82 2.93
H -0.67 -1.97 -0.64
H -0.99 -0.63 -1.73
H -2.29 -0.54 1.00
H -2.93 -1.66 -0.16
H -4.13 0.55 -0.21
H -0.70 1.93 -0.81

Changing bonds at start, saddle and product (Å; atoms numbered as listed): C8–S10 1.82, 2.29, 3.32; O9–H23 0.96, 1.30, 2.56; S10–H23 2.73, 1.59, 1.34